Computed reactions, easiest found (gas phase, electronic energies; from a machine-learned potential, ±0.7 kcal/mol)

From BC1(O)CCC(C)=C1C#N
1. CC1=C(C#N)C2([BH2-][OH+]2)CC1; barrier 3.1 kcal/mol, ΔE -4.8 kcal/mol
2. CC12CCC3(O)[BH-]1C23C#[NH+]; barrier 93.3 kcal/mol, ΔE 24.0 kcal/mol